Calculated start, saddle point and product (gas phase, no zero-point energy; ±1.4 kcal/mol)

Cn1[nH]nc(F)os1 → CN=S.N=NC(=O)F (retro-[4+2] cycloaddition)

Reactant (Å):
C -1.42 -0.45 0.04
N -0.14 -0.88 -0.54
N 0.50 0.12 -1.35
N 1.00 1.21 -0.60
C 1.42 0.99 0.57
F 1.96 2.00 1.23
O 1.41 -0.09 1.35
S 0.97 -1.52 0.47
H -2.11 -0.25 -0.78
H -1.31 0.45 0.65
H -1.81 -1.26 0.65
H -0.20 0.50 -1.96

Transition state (Å), 21.8 kcal/mol above it:
C -1.54 -0.36 0.02
N -0.33 -0.99 -0.52
N 0.84 0.25 -1.31
N 0.86 1.24 -0.44
C 1.54 0.90 0.68
F 1.75 1.95 1.46
O 1.87 -0.21 1.09
S 0.59 -1.89 0.36
H -2.37 -0.61 -0.64
H -1.40 0.72 0.05
H -1.74 -0.73 1.03
H 0.20 0.55 -2.05

Product (Å), at 3.0 kcal/mol:
C -2.03 -0.66 -0.37
N -0.81 -1.29 -0.84
N 1.74 0.35 -0.65
N 1.19 0.88 0.33
C 2.07 1.71 1.08
F 1.94 2.97 0.69
O 2.75 1.37 1.98
S -0.64 -2.83 -0.64
H -2.48 -0.14 -1.21
H -1.74 0.09 0.36
H -2.73 -1.38 0.07
H 1.01 -0.24 -1.09

Changing bonds at start, saddle and product (Å; atoms numbered as listed): N2–N3 1.43, 1.88, 3.03; O7–S8 1.74, 2.24, 6.00